Calculated relative energies of isomers, kcal/mol (electronic energies, gas phase; best shapes found; ±0.6 kcal/mol)

CC[C@]1(F)C[C@H](C)S1  0
C/C=C(\F)CC(C)S  5
CC/C(F)=C/C(C)S  6

C=C(CCC)/C(C)=C\F  0
C=C(CF)/C(C)=C/CC  0
CCC/C(C)=C1/CC1F  19

C[C@H]1CCC[C@H](Br)N1  0
C/C=N/C(Br)CCC  18
CCCC(C)/N=C\Br  20

CC1=NC(=O)C(=O)CCC1  0
O=C1CCCC2CN2C1=O  16
O=CC(=O)CCCC1=NC1  46
[O-]C1=C(O)[N+]2=CC2CCC1  63
O=C=C(O)CCCC1=NC1  66
C=CCC1CN1C(O)=C=O  69

SCCC1=C[SiH2]CO1  0
C1OC2(CCS2)C[SiH2]1  3
C/[SiH]=C\C(=O)CCS  7
OC[SiH2]C=C=CCS  29

C[C@H](CCl)[C@@]1(Cl)OC(=O)[C@H]1Cl  0
C[C@H](CCl)[C@](O)(Cl)C(Cl)=C=O  15
C[C@]1(CCl)[C@](O)(Cl)[C@@]1(Cl)C=O  20
C[C@H](CCl)[C@@]1(Cl)OC(O)=C1Cl  28